Computed reactions, easiest found (gas phase, no zero-point energy; reactants and products apart; ±0.8 kcal/mol)

From CCSN1C[C@H]2C[C@@H]1[C@@H](O)O2

| product | barrier (kcal/mol) | reaction energy (kcal/mol) | kind |
|---|---|---|---|
| CCSN1C[C@H](O)C[C@@H]1C=O | 44.4 | +1.8 |  |
| CC=S.O[C@H]1O[C@H]2CN[C@@H]1C2 | 57.9 | +13.0 |  |
| CCSN1C=CCC1C(O)O | 74.8 | -0.4 |  |
| CCS[NH+]1CC2C[C-]1C(O)O2 | 84.6 | +57.5 | [1,2] hydrogen shift |

---

From C#CC1=[S+][BH2-]1.N#CC1CN1

| product | barrier (kcal/mol) | reaction energy (kcal/mol) | kind |
|---|---|---|---|
| N#CC1C[NH+]1C=C=C1[BH2-]S1 | 13.1 | -1.7 | addition |
| BC(=C=C)SN1CC1C#N | 27.1 | -15.0 |  |
| C#CC1[BH2-][S+]1N=C=C1CN1 | 41.2 | +23.5 | addition |
| N#CC1(C=C=C2[BH2-][SH+]2)CN1 | 59.7 | -23.8 | addition |